Easiest reactions found, calculated (gas phase, electronic energies; products apart; machine-learned potential)

CO[C@@H](C)S[C@H](N)OC
  COC(C)S.COC=N   ΔE +32 ± 3 kJ/mol; barrier 139 ± 3 kJ/mol
  C.C=O.CC=O.NC=S   ΔE +79 ± 3 kJ/mol; barrier 401 ± 3 kJ/mol

* * *

C/C=C(\C)OC(C)CC
  C=CCC.CCC(C)=O   ΔE +27 ± 2 kJ/mol; barrier 195 ± 2 kJ/mol
  C/C=C\C.CCC(C)=O   ΔE +21 ± 2 kJ/mol; barrier 196 ± 2 kJ/mol
  C/C=C/C.CCC(C)=O   ΔE +17 ± 2 kJ/mol; barrier 196 ± 2 kJ/mol
  C/C=C(\C)O.C=CCC   ΔE +76 ± 2 kJ/mol; barrier 282 ± 2 kJ/mol
  C/C=C(\C)O.C/C=C/C   ΔE +65 ± 2 kJ/mol; barrier 291 ± 2 kJ/mol
  CC[C@@H](C)[C@@H](C)C(C)=O   ΔE -71 ± 2 kJ/mol; barrier 300 ± 8 kJ/mol
  CC#CC.CCC(C)O   ΔE +119 ± 2 kJ/mol; barrier 335 ± 2 kJ/mol
  CC[C@@]1(C)O[C@H](C)[C@H]1C   ΔE -4 ± 2 kJ/mol; barrier 408 ± 2 kJ/mol

* * *

BCOCC(=O)CC
  CCBCOCC=O   ΔE -13 ± 2 kJ/mol; barrier 143 ± 2 kJ/mol
  BC=O.C=C(O)CC   ΔE +81 ± 2 kJ/mol; barrier 195 ± 2 kJ/mol
  C=[O+][BH2-]CC(=O)CC   ΔE -67 ± 2 kJ/mol; barrier 231 ± 2 kJ/mol
  BCO/C=C(/O)CC   ΔE +47 ± 2 kJ/mol; barrier 287 ± 2 kJ/mol
  BCOC/C(O)=C\C   ΔE +42 ± 2 kJ/mol; barrier 296 ± 2 kJ/mol
  BCOC/C(O)=C/C   ΔE +33 ± 2 kJ/mol; barrier 317 ± 2 kJ/mol